Calculated reactions (electronic energies, gas phase; closed-shell steps only; machine-learned potential)

C=CC(OC(=O)CS(C)=O)SC
- C=CC(O/C([O-])=C\[S+](C)O)SC: barrier 45 ± 1 kcal/mol  ([1,3] hydrogen shift)
- C=CC(O/C([O-])=C/[S+](C)O)SC: barrier 48 ± 1 kcal/mol  ([1,3] hydrogen shift)
- C=CC(OC(=O)C[S+]([CH2-])O)SC: barrier 52 ± 1 kcal/mol  ([1,3] hydrogen shift)
- C=CC(OC1(O)C[S+]([CH2-])O1)SC: barrier 67 ± 1 kcal/mol
- CSC1OC([O-])=C[S+](C)OC1C: barrier 70 ± 1 kcal/mol
- C=CC(O/C(O)=C/S(C)=O)SC: barrier 74 ± 1 kcal/mol  ([1,3] hydrogen shift)
- C=CC(O)SC.CS(=O)C=C=O: barrier 75 ± 1 kcal/mol

C=CCOC(=O)CC(F)(F)F
- C/C=C\OC(=O)CC(F)(F)F: barrier 64 ± 1 kcal/mol
- C=C=C.O=C(O)CC(F)(F)F: barrier 65 ± 1 kcal/mol
- FC(F)(F)C=C1OCCCO1: barrier 76 ± 1 kcal/mol
- C=CC(=O)CC(F)(F)F.C=O: barrier 86 ± 1 kcal/mol  (loss of formaldehyde)
- C[C@@H]1COC(=O)[C@H]1C(F)(F)F: barrier 88 ± 1 kcal/mol
- C[C@@H]1COC(=O)[C@@H]1C(F)(F)F: barrier 93 ± 1 kcal/mol

C=C[C@@H](OC(C)=O)[C@H]1CO1
- CC(=O)OC/C=C/C1CO1: barrier 44 ± 1 kcal/mol  ([3,3] sigmatropic shift)
- C=C/C=C1\CO1.CC(=O)O: barrier 61 ± 1 kcal/mol  (loss of acetic acid)
- C=CC(OC(C)=O)C(C)=O: barrier 62 ± 2 kcal/mol
- C=C/C(=C\CO)OC(C)=O: barrier 63 ± 1 kcal/mol
- C=C[C@@H](OC(=C)O)[C@H]1CO1: barrier 74 ± 1 kcal/mol  ([1,3] hydrogen shift)
- C=C1OCC[C@H]([C@H]2CO2)O1: barrier 77 ± 1 kcal/mol

C=CC(C=O)OC(=O)CCCO
- C=C[C@@H](C=O)O[C@@]1(O)CCCO1: barrier 45 ± 1 kcal/mol
- O=C/C=C/COC(=O)CCCO: barrier 47 ± 1 kcal/mol  ([3,3] sigmatropic shift)
- C=C[C@@H]1O/C(=C/CCO)O[C@@H]1O: barrier 55 ± 1 kcal/mol
- C=CC(C=O)O/C(O)=C\CCO: barrier 76 ± 1 kcal/mol  ([1,3] hydrogen shift)
- C=CC(O)C=O.O=C=CCCO: barrier 82 ± 1 kcal/mol
- C=C=CC=O.O=C(O)CCCO: barrier 84 ± 1 kcal/mol
- C=CC(=O)OC(C=C)C=O.CO: barrier 90 ± 2 kcal/mol  (loss of methanol)
- C=CC(C=O)OC(=O)CC.C=O: barrier 96 ± 1 kcal/mol  (loss of formaldehyde)

C=CCOC(=O)CC(F)F
- CC1CO/C(=C\C(F)F)O1: barrier 61 ± 1 kcal/mol
- C=CCOC(=O)/C=C/F.F: barrier 65 ± 1 kcal/mol  (loss of hydrogen fluoride)
- C=C=C.O=C(O)CC(F)F: barrier 65 ± 1 kcal/mol
- C=CCO/C(O)=C\C(F)F: barrier 72 ± 1 kcal/mol  ([1,3] hydrogen shift)
- C=CCO/C(O)=C/C(F)F: barrier 73 ± 1 kcal/mol  ([1,3] hydrogen shift)
- C=CCO.O=C=CC(F)F: barrier 77 ± 1 kcal/mol
- OC1(CC(F)F)CC=CO1: barrier 78 ± 1 kcal/mol
- O=CCCC(=O)CC(F)F: barrier 80 ± 1 kcal/mol

C=CC(CCl)OC(=O)CCCO
- O=C(CCCO)OC/C=C/CCl: barrier 46 ± 1 kcal/mol  ([3,3] sigmatropic shift)
- C=CC(O)CCl.O=C1CCCO1: barrier 46 ± 1 kcal/mol
- C=C/C=C\Cl.O=C(O)CCCO: barrier 52 ± 1 kcal/mol
- C=CC(CCl)O/C(O)=C\CCO: barrier 77 ± 1 kcal/mol  ([1,3] hydrogen shift)
- O=C(/C=C\C(O)CCl)CCCO: barrier 88 ± 1 kcal/mol
- C=CC(CCl)OC(=O)CC.C=O: barrier 96 ± 1 kcal/mol  (loss of formaldehyde)